Loss of water, calculated (electronic energies, gas phase; products apart; closed-shell steps only; machine-learned potential)

(reaction energy; kJ/mol)
CC(C)(O)C(N)(O)S | CC(C)(O)C(N)=S.O | -6 ± 2
CP[C@@H](C)N1[C@H](O)[C@@H]1O | CPC(C)/N=C/C=O.O | -36 ± 3
CC1(F)CC1(O)O | CC1(F)CC1=O.O | 96 ± 2
C=C(CCl)/C(Cl)=C(\O)C#CO | C=C(CCl)C(Cl)=C=C=C=O.O | 16 ± 3
C=C1C(=S)C(=O)CN1O | C=C1N=CC(=O)C1=S.O | -106 ± 3
C=C/C(S)=N\SC(N)O | C=C/C(S)=N\SC=N.O | 40 ± 3
C=C([SiH3])N(O)C[SiH3] | C=C([SiH3])/N=C\[SiH3].O | -88 ± 2
C=C(/C(=C\C)C(N)=O)C(N)O | C=C(C=N)/C(=C\C)C(N)=O.O | 63 ± 3
CN(O)C(C)(S)CCON | C=NC(C)(S)CCON.O | -84 ± 3
CC/C=C(/O)C(O)(Br)PC | CC/C=C(O)\C(Br)=P/C.O | 52 ± 3
CO/C(=C\O)CCO | C=C/C(=C/O)OC.O | 31 ± 1
C=C=C(S)C(=O)O | C#CC(S)=C=O.O | 162 ± 2
O=C(O)Cc1ccc(CCO)s1 | C=Cc1ccc(CC(=O)O)s1.O | 44 ± 4
CC1(O)C=CNC1=O | CC1=CC=NC1=O.O | 84 ± 2
NCc1ccc(CCO)s1 | C=Cc1ccc(CN)s1.O | 40 ± 3
CC[Si@@](O)(OC)[C@@H](O)CS | CC[Si](O)(/C=C/S)OC.O | 33 ± 3
C=NC(O)/C=C/PCl | C=N/C=C/C=P/Cl.O | 12 ± 2
CC(O)(CF)CNO | C/C(=C\NO)CF.O | 59 ± 2
C/C=C/OCC(C)O | C/C=C/O/C=C/C.O | 63 ± 1
CC(NS)ONCCO | C=CNOC(C)NS.O | 39 ± 3
C/C(C#CC1(Cl)CC1)=C/CO | C=C=C(C)C#CC1(Cl)CC1.O | 103 ± 3
CC1(F)CC1(O)O | CC1(F)C=C1O.O | 136 ± 2
CC(C)C1(O)CN1 | CC(C)C1=CN1.O | 227 ± 2